C=NC with 10 partners: lowest computed barriers found (electronic energies, gas phase; relative to separate molecules; from a machine-learned potential)

| partner | products | barrier (kJ/mol) | reaction energy (kJ/mol) |
|---|---|---|---|
| cyclopentadiene | CN1C[C@H]2C=C[C@@H]1C2 | 84 ± 2 | -75 ± 2 |
| furan | CN1C[C@H]2C=C[C@@H]1O2 | 109 ± 2 | -14 ± 2 |
| pyridine | CN1C[C@H]2C=C[C@@H]1C=N2 | 147 ± 3 | +32 ± 3 |
| hydrogen fluoride | CNCF | 124 ± 1 | -62 ± 1 |
| performic acid | CNCOOC=O | 86 ± 2 | -71 ± 2 |
| ethanol | CCOCNC | 170 ± 2 | -65 ± 2 |
| hydrogen sulfide | CNCS | 100 ± 1 | -72 ± 1 |
| phosphaethene | C=NCPC | 78 ± 1 | -121 ± 1 |
| 1,3-butadiene | CN1CC=CCC1 | 109 ± 2 | -144 ± 2 |
| ammonia | CNCN | 205 ± 1 | -50 ± 1 |